Computed reactions and their energies (electronic energies, gas phase; relative to separate molecules; products apart, ions in contact; closed-shell steps only; machine-learned potential)

Reactions of C=CC(P)CBr.FC1NC=C1Cl

| product | reaction energy (kJ/mol) |
|---|---|
| F[C@H]1N=C[C@@]1(Cl)CC[C@@H](P)CBr | -149 ± 4 |
| F[C@H]1NC[C@]1(Cl)C/C=C(\P)CBr | -152 ± 4 |
| F[C@H]1N=C[C@]1(Cl)CC[C@@H](P)CBr | -140 ± 4 |
| C[C@H]([C@@H](P)CBr)[C@]1(Cl)C=N[C@@H]1F | -145 ± 4 |
| C[C@H]([C@H](P)CBr)[C@@]1(Cl)C=N[C@@H]1F | -138 ± 4 |

---

Reactions of CCC(=N)N(S)CC

| product | reaction energy (kJ/mol) |
|---|---|
| CC/C(N)=[N+](/[S-])CC | -25 ± 2 |
| C=C.CC/C(N)=N\S | +82 ± 2 |
| C/C=N\C(=N)CC.S | +34 ± 2 |
| C/C=C(/N)N(S)CC | +52 ± 2 |

---

Reactions of COC(=O)C(N)C=[N+]([O-])[O-]

| product | reaction energy (kJ/mol) |
|---|---|
| COC(=O)C(N)[C]N([O-])O | +139 ± 3 |
| C=C(N)C(=O)OC.O=N[O-] | -50 ± 3 |

---

Reactions of C[C@@H]1[C@@H](C)SC[C@H]1O

| product | reaction energy (kJ/mol) |
|---|---|
| CC1=CCSC1C.O | +44 ± 2 |
| C=C[C@@H](C)[C@H](O)CS | +84 ± 2 |
| C=C(O)[C@H](C)[C@@H](C)S | +60 ± 2 |
| CCC(C)SCC=O | +46 ± 2 |
| CS[C@H](C)[C@@H](C)C=O | +49 ± 2 |

---

Reactions of CC(=S)CN.CNC(=O)NF

| product | reaction energy (kJ/mol) |
|---|---|
| C/N=C(/NF)OC(C)(S)CN | +37 ± 3 |

---

Reactions of C=C=C=C(SN)C(C)(F)CN

| product | reaction energy (kJ/mol) |
|---|---|
| CC(F)(CN)C(=S)C#CCN | -43 ± 3 |
| C=C=C1[C@H](N)[C@@](C)(F)[C@@H]1SN | -14 ± 3 |

---

Reactions of N/C(F)=C(\N)S.O=C1CC12BO2

| product | reaction energy (kJ/mol) |
|---|---|
| NC(=S)[C@](N)(F)[C@]1(O)C[C@]12BO2 | -216 ± 4 |
| N=C(F)[C@](N)(S)[C@]1(O)C[C@]12BO2 | -155 ± 4 |
| NC(=S)[C@](N)(F)[C@@]1(O)C[C@@]12BO2 | -205 ± 4 |

---

Reactions of CCCC(Br)/C(=C/S)CON

| product | reaction energy (kJ/mol) |
|---|---|
| C=C(C=S)C(Br)CCC.NO | +52 ± 3 |
| CCC[C@H](Br)[C@@]1(C=S)CO1.N | -47 ± 3 |
| Br.CCC/C=C(\C=S)CON | +75 ± 3 |

---

Reactions of C=NC(F)C(C)(C)N=C

| product | reaction energy (kJ/mol) |
|---|---|
| CC(C)=NCC/N=C\F | -32 ± 3 |
| C/N=C\F.C=NC(=C)C | +82 ± 3 |
| CC1(C)NCCN=C1F | -98 ± 3 |
| C=N[C@]1(C)CCN[C@@H]1F | -50 ± 3 |

---

Reactions of CCCC(C)(S)NC

| product | reaction energy (kJ/mol) |
|---|---|
| CCCC(C)([S-])[NH2+]C | +72 ± 2 |
| CC/C=C(\C)NC.S | +71 ± 2 |
| CCC.CNC(C)=S | +3 ± 2 |
| C.CCCC(=S)NC | -8 ± 2 |
| C.CCC/C(S)=N/C | +41 ± 2 |

---

Reactions of O=C1NC1NO

| product | reaction energy (kJ/mol) |
|---|---|
| N=C(O)/C=N/O | -153 ± 2 |
| N=CNO.[C-]#[O+] | -102 ± 2 |
| N=CNC(=O)O | -387 ± 2 |

---

Reactions of CC1=C(ON)C2(C)CCN2C1

| product | reaction energy (kJ/mol) |
|---|---|
| C=NC/C(C)=C(/ON)C(=C)C | +50 ± 3 |
| C=C1CN2CC[C@]2(C)[C@H]1ON | +24 ± 3 |
| C.CC1=CN2CCC2=C1ON | +65 ± 3 |